[1,2] shift of a group, calculated (gas phase, electronic energies; closed-shell steps only; ±0.6 kcal/mol)

reaction energy in kcal/mol
C=CC/[S+]=C/C=[N+]([O-])[O-] → C=CCS/C=C/ON=O: +3
CCC(=O)ON(C)P(C)C → CCC(=O)OP(C)(C)=NC: -48
N#CC=C=CN → [C-]#[N+]C=C=CN: +24
C/N=N\C1BCN1 → C[N-]N1BC[NH+]=C1: -31
NC(=O)B1CC1N → NC1C[B-]1(N)C#[O+]: -27
C=C(C)C(OC)SC → C=C(C)[CH-][S+](C)OC: +37
CO/C([O-])=C1\C(=O)C=CC(=O)C1CC#N → COC(=O)C1(CC#N)C=C([O-])C=CC1=O: +14
CC(Cl)(CF)SC1C[B-]12[NH2+]O2 → CC(Cl)(CF)[S+]1[CH-]C[B-]12[NH2+]O2: +26
C[C@H]1C(=O)ON[C@H]1C → CC1C(=O)[NH+]([O-])C1C: +46